Calculated start, saddle point and product (gas phase, electronic energies; from a machine-learned potential, ±0.6 kcal/mol)

C=NCC(=C)/C(C)=N/C → C#N.C=C(C)/C(C)=N/C (loss of hydrogen cyanide)

Reactant (Å):
C -0.43 -1.31 -2.16
N -0.53 -0.10 -2.52
C 0.33 0.89 -1.87
C 0.95 0.48 -0.56
C 2.27 0.35 -0.41
C 0.03 0.20 0.58
C -1.21 1.05 0.66
N 0.36 -0.74 1.38
C -0.51 -1.03 2.52
H 0.25 -1.67 -1.38
H -1.06 -2.04 -2.66
H -0.27 1.79 -1.74
H 1.11 1.15 -2.58
H 2.95 0.54 -1.23
H 2.69 0.06 0.54
H -0.95 2.10 0.52
H -1.71 0.95 1.62
H -1.90 0.78 -0.13
H -0.49 -0.22 3.25
H -1.55 -1.19 2.22
H -0.16 -1.94 3.00

Transition state (Å), 41.2 kcal/mol above it:
C 0.37 -1.45 -2.33
N -0.32 -0.50 -2.61
C 0.32 1.13 -1.68
C 0.82 0.59 -0.50
C 1.94 -0.25 -0.63
C -0.11 0.37 0.63
C -1.15 1.42 0.91
N 0.01 -0.72 1.29
C -0.94 -0.98 2.37
H 1.31 -1.21 -1.39
H 0.38 -2.47 -2.68
H -0.61 1.68 -1.68
H 1.00 1.37 -2.48
H 2.70 0.03 -1.35
H 2.29 -0.79 0.24
H -0.92 2.35 0.41
H -1.22 1.61 1.98
H -2.14 1.08 0.58
H -0.94 -0.19 3.12
H -1.96 -1.07 1.98
H -0.68 -1.91 2.85

Product (Å), at -9.5 kcal/mol:
C -0.63 -3.06 -1.09
N -1.13 -3.76 -1.86
C 1.08 2.02 -1.31
C 0.98 0.84 -0.69
C 1.96 -0.26 -0.96
C -0.11 0.56 0.28
C -1.03 1.68 0.68
N -0.18 -0.64 0.73
C -1.21 -0.99 1.70
H 1.47 -1.12 -1.40
H -0.21 -2.36 -0.39
H 0.37 2.82 -1.14
H 1.87 2.21 -2.01
H 2.74 0.09 -1.63
H 2.43 -0.59 -0.03
H -0.47 2.59 0.88
H -1.60 1.43 1.57
H -1.73 1.89 -0.13
H -1.10 -0.42 2.62
H -2.22 -0.81 1.31
H -1.12 -2.04 1.94

Changing bonds at start, saddle and product (Å; atoms numbered as listed): C1-H10 1.09, 1.35, 2.88; N2-C3 1.47, 1.99, 6.21; C5-H10 3.02, 1.38, 1.09